Calculated reactions, lowest barriers found (gas phase, electronic energies; reactants and products apart; closed-shell steps only)

Reactions of C=NC(C)(C)C(O)CC
- CCC=O.CN=C(C)C: ΔE = +12.0 ± 0.6 kcal/mol; barrier 48.7 ± 0.6 kcal/mol
- C/C=C/O.CN=C(C)C: ΔE = +20.7 ± 0.6 kcal/mol; barrier 59.5 ± 0.6 kcal/mol
- C=C(C)C(O)CC.C=N: ΔE = +23.3 ± 0.6 kcal/mol; barrier 73.1 ± 0.7 kcal/mol
- C=NC(C)(C)/C=C/C.O: ΔE = +14.6 ± 0.6 kcal/mol; barrier 73.3 ± 0.6 kcal/mol  (loss of water)
- C.C#[N+][C-](C)C(O)CC: ΔE = +46.9 ± 0.7 kcal/mol; barrier 87.2 ± 0.6 kcal/mol  (loss of methane)
- C=NC(C)C.CCC=O: ΔE = +15.0 ± 0.6 kcal/mol; barrier 91.0 ± 0.6 kcal/mol
- C=NC(C)(C)C=O.CC: ΔE = +15.6 ± 0.6 kcal/mol; barrier 91.1 ± 0.6 kcal/mol  (loss of ethane)
- C[C@H]1CNC(C)(C)[C@@H]1O: ΔE = -10.8 ± 0.6 kcal/mol; barrier 98.6 ± 0.6 kcal/mol
Reactions of C/C=C(/O)CC(O)(CC)NC
- C/C=C(/O)C/C(CC)=N/C.O: ΔE = +11.0 ± 0.8 kcal/mol; barrier 51.8 ± 0.8 kcal/mol  (loss of water)
- C/C=C(\C)O.CCC(=O)NC: ΔE = -3.3 ± 0.8 kcal/mol; barrier 65.0 ± 0.8 kcal/mol
Reactions of C#CC[SiH](C)O
- C=C=C.C[SiH]=O: ΔE = +45.3 ± 0.4 kcal/mol; barrier 41.6 ± 0.4 kcal/mol
- C=C=C[SiH](C)O: ΔE = -2.2 ± 0.4 kcal/mol; barrier 43.1 ± 0.4 kcal/mol  ([1,3] shift of a group)
- C=C1C[Si]1(C)O: ΔE = +7.5 ± 0.4 kcal/mol; barrier 57.8 ± 0.4 kcal/mol
- C=C=C.C=[SiH]O: ΔE = +57.6 ± 0.4 kcal/mol; barrier 65.8 ± 0.4 kcal/mol
- C.C#CC[SiH]=O: ΔE = +44.6 ± 0.4 kcal/mol; barrier 68.5 ± 0.4 kcal/mol  (loss of methane)
Reactions of NC(/N=C/N=S)=C1/CO1
- C=C([O-])/C(N)=N\C=[N+]=S: ΔE = -20.8 ± 2.1 kcal/mol; barrier 20.0 ± 2.1 kcal/mol  (ring opening)
- N/C([N-]C1N=[S+]1)=C1/CO1: ΔE = +24.4 ± 2.1 kcal/mol; barrier 28.2 ± 2.1 kcal/mol  (ring closure (ring of 3))
Reactions of CC(=S)/N=C\C(C)Br
- C/C(S)=N/C=C(\C)Br: ΔE = +0.5 ± 0.6 kcal/mol; barrier 28.2 ± 0.6 kcal/mol  ([1,5] hydrogen shift)
- C[C@]1(S)C[C@H](Br)C=N1: ΔE = -9.5 ± 0.6 kcal/mol; barrier 65.1 ± 0.6 kcal/mol
Reactions of CCC1([SiH3])C=CN1
- CC/C([SiH3])=C/C=N: ΔE = -20.7 ± 0.5 kcal/mol; barrier 24.9 ± 0.5 kcal/mol  (ring opening)
- CC[C@]12NC[C@H]1[SiH2]2: ΔE = +8.7 ± 0.5 kcal/mol; barrier 53.9 ± 0.5 kcal/mol
- CCC1=CC=N1.[SiH4]: ΔE = +52.1 ± 0.5 kcal/mol; barrier 73.5 ± 0.5 kcal/mol
Reactions of CCC(=N)/C(C)=N/C
- CCC1=NC1(C)NC: ΔE = +24.9 ± 0.6 kcal/mol; barrier 49.6 ± 2.1 kcal/mol
- C/C=C(N)\C(C)=N\C: ΔE = +5.3 ± 0.6 kcal/mol; barrier 70.3 ± 0.6 kcal/mol  ([1,3] hydrogen shift)
- C=N/C(C)=C(\N)CC: ΔE = +2.2 ± 0.6 kcal/mol; barrier 83.9 ± 2.1 kcal/mol  ([1,5] hydrogen shift)
- C=C([N-]C)C(=[NH2+])CC: ΔE = +32.9 ± 0.6 kcal/mol; barrier 86.6 ± 2.1 kcal/mol  ([1,4] hydrogen shift)
- C/N=C(\C)C#N.CC: ΔE = +12.5 ± 0.6 kcal/mol; barrier 101.0 ± 0.6 kcal/mol  (loss of ethane)
Reactions of [BH3-]/[O+]=C\CCC=C
- BO/C=C/CC=C.[H][H]: ΔE = -5.2 ± 0.5 kcal/mol; barrier 23.7 ± 0.5 kcal/mol  (loss of hydrogen)
- [BH3-][O+](C=C)CC=C: ΔE = +18.8 ± 0.5 kcal/mol; barrier 47.0 ± 0.5 kcal/mol  ([3,3] sigmatropic shift)
Reactions of CCF.N=C1C=C(O)O1
- CCF.N=C(O)C=C=O: ΔE = -28.2 ± 0.6 kcal/mol; barrier 41.8 ± 0.6 kcal/mol
Reactions of CC(=O)SOCNCl
- C=NCl.CC(=O)SO: ΔE = +10.3 ± 0.6 kcal/mol; barrier 40.8 ± 0.6 kcal/mol
- CC(=O)SONCCl: ΔE = +9.1 ± 0.6 kcal/mol; barrier 60.5 ± 0.7 kcal/mol
- CC(O)=S.O=CNCl: ΔE = -8.5 ± 0.6 kcal/mol; barrier 61.4 ± 0.6 kcal/mol
- CC(=O)SOC=N.Cl: ΔE = -16.3 ± 0.6 kcal/mol; barrier 67.0 ± 0.6 kcal/mol  (loss of hydrogen chloride)
- C=C(O)SOCNCl: ΔE = +17.9 ± 0.6 kcal/mol; barrier 72.7 ± 0.6 kcal/mol  ([1,3] hydrogen shift)
Reactions of CON1[C@@H](C)CC[C@H]1F
- CON1C=CCC1C.F: ΔE = +16.5 ± 0.6 kcal/mol; barrier 44.0 ± 0.6 kcal/mol  (loss of hydrogen fluoride)
- CC1=NC(F)CC1.CO: ΔE = -22.5 ± 0.6 kcal/mol; barrier 77.8 ± 0.6 kcal/mol  (loss of methanol)
- CO[C@]1(F)CC[C@H](C)N1: ΔE = -40.4 ± 0.6 kcal/mol; barrier 85.3 ± 0.6 kcal/mol
Reactions of NCC#CC(O)PO
- NCC#C/C=P\O.O: ΔE = -0.7 ± 0.6 kcal/mol; barrier 59.0 ± 0.6 kcal/mol  (loss of water)
- NCC#C/C=P/O.O: ΔE = +4.4 ± 0.6 kcal/mol; barrier 59.1 ± 0.6 kcal/mol  (loss of water)
- NCC#CC(O)=P.O: ΔE = +24.9 ± 0.6 kcal/mol; barrier 66.7 ± 0.6 kcal/mol  (loss of water)
- NC/C=C1/OC1PO: ΔE = +2.3 ± 0.6 kcal/mol; barrier 72.8 ± 0.6 kcal/mol
- C#CC(O)PO.C=N: ΔE = +25.6 ± 0.6 kcal/mol; barrier 79.8 ± 0.6 kcal/mol